Lowest calculated barriers found (gas phase, no zero-point energy; products apart; ±0.02 eV)

reaction, reaction energy, barrier (eV)
O=COC/C=C(\[SiH3])Br -> BrC1=CCOCO[SiH2]1 | -1.06 | 1.92
O=COC/C=C(\[SiH3])Br -> C=CC([SiH3])(Br)OC=O | 0.18 | 1.99
O=COC/C=C(\[SiH3])Br -> C=CC([SiH3])Br.O=C=O | -0.80 | 2.40
O=COC/C=C(\[SiH3])Br -> O=CO[C@@H]1C[C@@]1([SiH3])Br | 0.38 | 2.65
O=COC/C=C(\[SiH3])Br -> [SiH2]=C(Br)C1COCO1 | 1.56 | 2.68